Calculated reactions (gas phase, no zero-point energy; relative to separate molecules; ±0.5 kcal/mol)

Reactions of CO.O/C=C/CCO

| product | barrier (kcal/mol) | kind |
|---|---|---|
| CO.O=CCCCO | 38 | hydrogen shift, carried by another molecule |
| COC(CO)CCO | 58 | addition |
| CO/C=C/CCO.O | 72 |  |

* * *

Reactions of C#C/C=C\O.CO

| product | barrier (kcal/mol) | kind |
|---|---|---|
| C#CCC(O)OC | 45 | addition |
| CO/C=C/C=C\O | 46 | addition |
| C=C(/C=C\O)OC | 47 | addition |
| COC=C=CCO | 62 | addition |

* * *

Reactions of CO.O/C=C/Oc1ccccc1

| product | barrier (kcal/mol) | kind |
|---|---|---|
| COC(CO)Oc1ccccc1 | 52 | addition |
| COC1(O/C=C/O)C=CC=CC1 | 66 | addition |
| O/C=C/OC1(CO)C=CCC=C1 | 73 | addition |